Addition: 25 computed examples (gas phase, electronic energies; relative to separate molecules; closed-shell steps only; machine-learned potential)

barrier, reaction energy in kcal/mol
- C/C=N/C(=O)Br.C=C1PNC1=O → C=C1C(=O)NP1C(C)/N=C(\O)Br: 34.4 ± 0.8, -13.1 ± 0.8
- C=CO.COS(=O)(=O)OCCl → O=S(=O)(OCCl)OCCCO: 96.7 ± 0.8, -22.5 ± 0.8
- C/C(N)=C(\N)O.N=C[SiH2]CBr → C[C@@](N)(C(N)=O)[C@@H](N)[SiH2]CBr: 5.8 ± 0.8, -46.9 ± 0.8
- COS(=O)(=O)OCc1ccc(F)cc1.[SiH4] → COS(=O)(O)([SiH3])OCc1ccc(F)cc1: 79.0 ± 1.1, 33.6 ± 1.1
- C#CC(S)CC.S=CCC1=CC1 → C=C(S/C=C/C1=CC1)C(S)CC: 25.5 ± 0.8, -41.7 ± 0.8
- COP.Clc1nnn[nH]1 → COPN1NN=C(Cl)N1: 47.9 ± 2.1, 9.7 ± 0.6
- COS(=O)(=O)OCF.c1ccncc1 → CO[SH](=O)(OCF)Oc1ccncc1: 100.7 ± 1.0, 55.8 ± 1.0
- COS(=O)(=O)OCCC(=O)O.S → COS(O)(OS)OCCC(=O)O: 83.4 ± 1.1, 54.0 ± 0.9
- C#N.COS(=O)(=O)OC → COS(=O)(=O)OCC=N: 99.7 ± 0.7, -6.1 ± 0.6
- COP.Clc1nnn[nH]1 → CO[PH3]n1nnc(Cl)n1: 17.5 ± 0.7, -6.2 ± 0.6
- COS(=O)(=O)OC.OO → COS(=O)(O)(OC)OO: 47.1 ± 0.7, 40.0 ± 0.6
- C=CC[SiH3].OC1=NCC1 → OC1=CCN1CCC[SiH3]: 45.0 ± 0.6, -2.9 ± 0.6
- NC#CCS.NC(F)N=O → NC#CCS[NH+]([O-])C(N)F: 17.8 ± 0.7, -2.9 ± 0.7
- COS(=O)(=O)OCC(=O)O.O=[O+][O-] → COS(=O)(=O)OC(OOO)C(=O)O: 30.2 ± 2.2, -45.6 ± 0.9
- CBC.COS(=O)(=O)OCc1ccco1 → CO[SH](=O)(OCc1ccco1)OB(C)C: 23.6 ± 1.1, 9.5 ± 1.1
- N=C=NCCF.NN1CC12CO2 → N/C(=N/CCF)NN1CC12CO2: 32.7 ± 0.8, -21.1 ± 0.8
- C=C1C2C(=O)N12.OC#CCP → C[C@@]1(C(=C=O)CP)[C@@H]2C(=O)N21: 18.0 ± 0.8, -63.6 ± 0.8
- C[C@@H]1C2=C(F)[C@H]21.NCOC1C=C1 → CC1=C2[C@H]1[C@]2(F)[C@H]1C[C@@H]1OCN: 14.6 ± 0.8, -54.2 ± 0.8
- COC(=O)COS(=O)(=O)OC.NO → COC(=O)COS(=O)(O)(NO)OC: 57.4 ± 0.9, 51.1 ± 0.9
- ClNC1CO1.NC(=O)C1C=N1 → N[C@@](O)([C@@H]1C=N1)N(Cl)[C@H]1CO1: 37.6 ± 0.8, 3.8 ± 0.8
- C=CCCOS(=O)(=O)OC.CN → CNC(C)CCOS(=O)(=O)OC: 49.7 ± 0.8, -21.1 ± 0.8
- CN1C=NCC1.N#C[C@@H]1[C@@H]2NN12 → CN1CC=N[C@H]1C(=N)[C@@H]1[C@@H]2NN12: 45.1 ± 0.8, -1.8 ± 0.8
- C=C1CCC1P.C=C1NC(C)N1 → C[C@@H]1N=C(CC[C@@H]2CC[C@@H]2P)N1: 30.9 ± 0.8, -32.5 ± 0.8
- C#N.COS(=O)(=O)OCCN → COS(=O)(=O)OCCNC=N: 54.3 ± 0.8, -17.2 ± 0.8
- C=NSC=O.C[C@@H]1C2=C[C@H]21 → C=NSCO[C@@H]1C2=C(C)[C@@H]21: 30.6 ± 0.7, -0.4 ± 0.7